Calculated reaction energies (gas phase, electronic energies; reactants and products apart; machine-learned potential, ±0.8 kcal/mol)

Start: N#CC=[N+]=[N-].O=P(O)(O)O

| product | reaction energy (kcal/mol) | kind |
|---|---|---|
| [N-]=[N+]=CC(=N)OP(=O)(O)O | -11 | addition |
| N#CC(N=N)OP(=O)(O)O | +2 | addition |
| N#C[C]/N=N/P(O)(O)(O)O | +32 | addition |
| N#CC1N=NP(O)(O)(O)O1 | +9 | [3+2] cycloaddition |

* * *

Start: [N-]=[N+]=CC1CCC1.c1ccncc1

| product | reaction energy (kcal/mol) | kind |
|---|---|---|
| C1=C[C@H]2N=N[C@@H](C3CCC3)[C@H]2N=C1 | -7 | [3+2] cycloaddition |
| [NH-][N+]#CC1CCC1.c1ccncc1 | +21 | hydrogen shift, carried by another molecule |

* * *

Start: CC#CC=[N+]=[N-].c1ccncc1

| product | reaction energy (kcal/mol) | kind |
|---|---|---|
| CC#C[C@H]1N=N[C@@H]2C=CC=N[C@H]12 | -3 | [3+2] cycloaddition |
| CC#C[C@H]1N=N[C@@H]2C=NC=C[C@H]12 | -1 | [3+2] cycloaddition |
| CC#C[C@H]1N=N[C@H]2C=CN=C[C@@H]12 | -1 | [3+2] cycloaddition |
| CC#C/C=N/N1[C@H]2C=CN=C[C@H]21 | +24 | [2+1] cycloaddition |
| C=C=C(C=[N+]=[N-])C1CC=CC=N1 | +9 | addition |

* * *

Start: C=[N+]=[N-].c1ccncc1

| product | reaction energy (kcal/mol) | kind |
|---|---|---|
| C1=C[C@H]2N=NC[C@H]2N=C1 | -6 | [3+2] cycloaddition |
| C1=C[C@H]2N=NC[C@H]2C=N1 | -5 | [3+2] cycloaddition |
| C1=CC2N=NCN2C=C1 | -3 | [3+2] cycloaddition |
| C=[N+]1[N-][C@H]2C=C[C@@H]1C=N2 | +28 | [4+2] cycloaddition |
| C=NN1[C@H]2C=CN=C[C@H]21 | +25 | [2+1] cycloaddition |

* * *

Start: N#CCC=[N+]=[N-].c1cc[nH]c1

| product | reaction energy (kcal/mol) | kind |
|---|---|---|
| N#CC[C@H]1N=N[C@H]2NC=C[C@@H]12 | -21 | [3+2] cycloaddition |
| N#CC[C@H]1N=N[C@@H]2C=CN[C@@H]21 | -19 | [3+2] cycloaddition |
| N#CC[C@H]1N=N[C@@H]2NC=C[C@H]12 | -21 | [3+2] cycloaddition |

* * *

Start: COCC=[N+]=[N-].c1cc[nH]c1

| product | reaction energy (kcal/mol) | kind |
|---|---|---|
| COC[C@H]1N=N[C@H]2NC=C[C@@H]12 | -17 | [3+2] cycloaddition |
| COCC#[N+][N-]C1C=CNC1 | +28 | addition |